Isomers, calculated energies in kJ/mol (gas phase, electronic energies; best shapes found; ±1.3 kJ/mol)

C/C=C(\CN)C(N)=O  0
C/C(=C\CN)C(N)=O  3
CC1=C(CN)C1(N)O  218

CC(=O)C(O)=C(C)C  0
C=C(O)C(=O)C(C)C  1
C=C(C)/C(O)=C(\C)O  59
C=C(O)C(O)=C(C)C  63